Computed reactant, transition state and product (gas phase, no zero-point energy; ±0.03 eV)

C=C(C)OC(=S)C=N → C=C=C.N=CC(=O)S

Reactant (Å):
C -1.1 1.1 1.7
C -0.7 0.9 0.4
C -1.4 1.3 -0.8
O 0.6 0.3 0.2
C 0.7 -0.9 -0.1
S -0.5 -2.0 -0.3
C 2.2 -1.3 -0.3
N 2.7 -2.4 -0.7
H -2.0 1.5 1.8
H -0.5 0.7 2.5
H -1.5 0.4 -1.5
H -2.3 1.8 -0.6
H -0.7 2.0 -1.4
H 2.9 -0.4 -0.1
H 1.9 -3.0 -0.8

Transition state (Å), 2.35 eV above it:
C -0.7 2.1 1.4
C -1.0 1.4 0.4
C -1.7 0.9 -0.7
O 0.5 -0.1 0.8
C 0.7 -1.1 0.1
S -0.5 -1.9 -0.9
C 2.1 -1.5 -0.1
N 2.6 -2.5 -0.8
H -1.1 3.1 1.5
H 0.1 1.8 2.1
H -1.3 -0.3 -0.8
H -2.7 0.7 -0.6
H -1.4 1.3 -1.7
H 2.8 -0.9 0.5
H 1.8 -2.9 -1.3

Product (Å), at +1.09 eV:
C -1.1 2.3 0.8
C -1.9 1.8 -0.1
C -2.6 1.2 -1.0
O 1.3 -0.0 1.1
C 1.4 -1.0 0.4
S 0.3 -1.4 -0.9
C 2.6 -1.9 0.5
N 2.9 -2.9 -0.3
H -1.4 3.2 1.3
H -0.2 1.8 1.2
H -0.5 -0.4 -0.7
H -3.4 0.5 -0.8
H -2.5 1.4 -2.1
H 3.3 -1.7 1.3
H 2.2 -3.0 -1.0

Changing bonds at start, saddle and product (Å; atoms numbered as listed): C2-O4 1.41, 2.16, 3.86; C3-H11 1.09, 1.26, 2.65; S6-H11 2.91, 1.74, 1.34